Lowest calculated barriers found (electronic energies, gas phase; products apart; closed-shell steps only; ±0.2 kcal/mol)

Start: CC/C=C/O
1. CCCC=O; Ea = 62.0 kcal/mol, ΔE -8.6 kcal/mol  ([1,3] hydrogen shift)
2. C#CCC.O; Ea = 83.6 kcal/mol, ΔE 26.1 kcal/mol  (loss of water)
3. CCC=C=O.[H][H]; Ea = 91.2 kcal/mol, ΔE 27.2 kcal/mol  (loss of hydrogen)
4. C/C=C\C=O.[H][H]; Ea = 96.5 kcal/mol, ΔE 25.7 kcal/mol  (loss of hydrogen)